Easiest reactions found, calculated (gas phase, no zero-point energy; products apart; closed-shell steps only)

reactant: CC(=O)BN(C)CCO
product: CBN(C)CCO.[C-]#[O+]
barrier: 1.73 ± 0.03 eV
reaction energy: +0.17 ± 0.03 eV

reactant: CC(=O)BN(C)CCO
product: C=C(O)BN(C)CCO
barrier: 3.00 ± 0.03 eV
reaction energy: +0.31 ± 0.03 eV

reactant: CC(=O)BN(C)CCO
product: CC1OB1N(C)CCO
barrier: 3.01 ± 0.03 eV
reaction energy: -0.07 ± 0.03 eV

reactant: CC(=O)BN(C)CCO
product: C=CN(C)BC(C)=O.O
barrier: 3.40 ± 0.03 eV
reaction energy: +0.51 ± 0.03 eV

reactant: CC(=O)BN(C)CCO
product: C/C(O)=B\N(C)CCO
barrier: 3.82 ± 0.03 eV
reaction energy: +1.88 ± 0.03 eV

reactant: CC(=O)BN(C)CCO
product: C=O.CC(=O)BN(C)C
barrier: 4.28 ± 0.03 eV
reaction energy: +1.01 ± 0.03 eV

reactant: C[C@@H]1C[C@H]2SN=C[C@@H]12
product: CC1C=CN=S=CC1
barrier: 1.62 ± 0.03 eV
reaction energy: +0.84 ± 0.02 eV

reactant: C[C@@H]1C[C@H]2SN=C[C@@H]12
product: C[C@@H]1C[C@H]2SN[C][C@@H]12
barrier: 3.21 ± 0.02 eV
reaction energy: +1.48 ± 0.02 eV

reactant: C[C@@H]1C[C@H]2SN=C[C@@H]12
product: C[C@@H]1C=C[C@H]1/C=N\S
barrier: 3.61 ± 0.03 eV
reaction energy: +1.19 ± 0.02 eV

reactant: C[C@@H]1C[C@H]2SN=C[C@@H]12
product: CC1CC/C1=C\N=S
barrier: 3.66 ± 0.02 eV
reaction energy: +1.45 ± 0.09 eV

reactant: C[C@@]1(F)[C@H]2OCP1S2
product: C/C(F)=C\OCP=S
barrier: 1.47 ± 0.03 eV
reaction energy: +0.68 ± 0.02 eV

reactant: C[C@@]1(F)[C@H]2OCP1S2
product: C[C@]1(F)P=CO[C@H]1S
barrier: 2.81 ± 0.02 eV
reaction energy: +0.31 ± 0.02 eV

reactant: C[C@@]1(F)[C@H]2OCP1S2
product: C=C1C2OCP1S2.F
barrier: 2.92 ± 0.02 eV
reaction energy: +0.65 ± 0.02 eV

reactant: C[C@@]1(F)[C@H]2OCP1S2
product: C/C(F)=P\COC=S
barrier: 3.00 ± 0.09 eV
reaction energy: +0.97 ± 0.03 eV

reactant: O=C=C=C1[C@@H](F)[C@H]1F
product: O=C1C#C[C@@H](F)[C@H]1F
barrier: 2.39 ± 0.02 eV
reaction energy: +0.43 ± 0.03 eV

reactant: O=C=C=C1[C@@H](F)[C@H]1F
product: O=C=C=C=C(F)CF
barrier: 2.71 ± 0.09 eV
reaction energy: -0.80 ± 0.02 eV

reactant: O=C=C=C1[C@@H](F)[C@H]1F
product: O=C=C(F)C1=CC1F
barrier: 3.25 ± 0.03 eV
reaction energy: -0.36 ± 0.02 eV

reactant: N[C@@H](Cl)C1=NCO[C@@H]1Cl
product: Cl.N=CC1=NCOC1Cl
barrier: 1.18 ± 0.03 eV
reaction energy: +0.66 ± 0.03 eV

reactant: N[C@@H](Cl)C1=NCO[C@@H]1Cl
product: Cl.NC(Cl)c1cocn1
barrier: 1.60 ± 0.03 eV
reaction energy: +0.09 ± 0.03 eV

reactant: N[C@@H](Cl)C1=NCO[C@@H]1Cl
product: C=N[C@@](Cl)(C=O)[C@@H](N)Cl
barrier: 1.82 ± 0.03 eV
reaction energy: +0.52 ± 0.03 eV

reactant: F[C@H]1[C@H]2NCN[C@@H]12
product: FC1C=NC[NH2+][CH-]1
barrier: 2.43 ± 0.02 eV
reaction energy: +1.16 ± 0.02 eV

reactant: F[C@H]1[C@H]2NCN[C@@H]12
product: FC1C=NCNC1
barrier: 3.09 ± 0.09 eV
reaction energy: -1.04 ± 0.02 eV

reactant: CC(C)O[C@@H]1C[C@@H](C)[C@@H](O)[SiH2]1
product: CC(C)O.C[C@@H]1C=C[SiH2][C@@H]1O
barrier: 2.98 ± 0.03 eV
reaction energy: +0.48 ± 0.03 eV

reactant: CC(C)O[C@@H]1C[C@@H](C)[C@@H](O)[SiH2]1
product: CCCC(OC(C)C)[SiH2]C=O
barrier: 3.85 ± 0.03 eV
reaction energy: +0.49 ± 0.03 eV

reactant: CC1=CN=CC1N
product: CC1=C(N)CN=C1
barrier: 1.01 ± 0.02 eV
reaction energy: -0.47 ± 0.02 eV

reactant: CC1=CN=CC1N
product: CC1C=NC=C1N
barrier: 1.21 ± 0.02 eV
reaction energy: -0.20 ± 0.02 eV

reactant: CC1=CN=CC1N
product: CC1=CC(N)N=C1
barrier: 1.81 ± 0.02 eV
reaction energy: -0.27 ± 0.02 eV

reactant: CC1=CN=CC1N
product: CC1(N)C=CN=C1
barrier: 2.34 ± 0.02 eV
reaction energy: +0.04 ± 0.02 eV

reactant: CC1=CN=CC1N
product: C=C1C=NCC1N
barrier: 3.34 ± 0.02 eV
reaction energy: +0.02 ± 0.02 eV